Computed reactions, easiest found (gas phase, no zero-point energy; reactants and products apart; closed-shell steps only; from a machine-learned potential)

Reactions of COCSC1(N)NN1C(C)=O

| product | barrier (kcal/mol) | reaction energy (kcal/mol) |
|---|---|---|
| COCSC(=[NH2+])N([NH-])C(C)=O | 30.9 ± 0.8 | 5.8 ± 0.8 |

---

Reactions of C=CC(=S)/C(F)=C\C

| product | barrier (kcal/mol) | reaction energy (kcal/mol) |
|---|---|---|
| C=C/C(F)=C(\S)C=C | 26.2 ± 0.6 | -1.9 ± 0.6 |
| C=C[C@]1(F)C(=S)[C@@H]1C | 54.0 ± 0.6 | 22.6 ± 0.6 |
| C=C=C(S)/C(F)=C\C | 60.1 ± 0.6 | 15.7 ± 0.6 |
| C=C/C(F)=C1\CCS1 | 61.5 ± 2.1 | -1.4 ± 0.6 |

---

Reactions of CSCS/C(C)=C/CS

| product | barrier (kcal/mol) | reaction energy (kcal/mol) |
|---|---|---|
| C=CC(=C)SCSC.S | 50.0 ± 0.7 | 19.3 ± 0.6 |
| C=S.CS/C(C)=C/CS | 58.4 ± 0.6 | 26.5 ± 0.7 |
| [CH2-][S+](C)S/C(C)=C/CS | 62.2 ± 2.1 | 35.0 ± 0.6 |
| C[C-](C(C)CS)[S+]1CS1 | 76.4 ± 2.1 | 24.1 ± 0.6 |
| C=C=CCS.CSCS | 87.6 ± 2.1 | 36.9 ± 0.6 |

---

Reactions of CCC(N)CC(C)(C)C

| product | barrier (kcal/mol) | reaction energy (kcal/mol) |
|---|---|---|
| C/C=C/CC(C)(C)C.N | 75.5 ± 0.6 | 11.9 ± 0.6 |
| CC.CC(C)(C)CC=N | 104.1 ± 0.6 | 15.8 ± 0.6 |

---

Reactions of C[C@](N)(O)[C@](C#N)(C=O)NO

| product | barrier (kcal/mol) | reaction energy (kcal/mol) |
|---|---|---|
| CC(N)=O.N#C/C(=C/O)NO | 21.4 ± 0.8 | 1.9 ± 0.8 |
| CC(=N)O.N#C/C(=C/O)NO | 24.1 ± 0.8 | 12.4 ± 0.8 |
| CC(N)(O)C(=C=N)C=O.N=O | 54.9 ± 0.8 | 44.4 ± 2.1 |
| CC(=N)C(C#N)(C=O)NO.O | 62.0 ± 0.8 | 16.9 ± 0.8 |
| C[C@](N)(O)[C@]1(C=O)NOC1=N | 82.4 ± 0.8 | 6.0 ± 0.8 |

---

Reactions of CON=C=NO.FC([SiH3])P

| product | barrier (kcal/mol) | reaction energy (kcal/mol) |
|---|---|---|
| CO/N=C\N(O)[SiH2]C(F)P | 35.6 ± 0.7 | -52.8 ± 0.7 |

---

Reactions of C=C1C=CCC(=S)OC1=C=N

| product | barrier (kcal/mol) | reaction energy (kcal/mol) |
|---|---|---|
| N=C1CC2=C1OC(=S)CC=C2 | 24.2 ± 0.8 | -12.7 ± 0.8 |
| C=C(/C=C\C=C=S)C(=O)C=N | 62.4 ± 0.8 | -0.7 ± 0.8 |

---

Reactions of C=C=C(Br)CN.C=C=C(C)C

| product | barrier (kcal/mol) | reaction energy (kcal/mol) |
|---|---|---|
| C=CC(Br)(CN)C(=C)C(=C)C | 36.2 ± 0.8 | -43.9 ± 0.8 |

---

Reactions of CC1(C)COS1.NCC1=C(Cl)N1

| product | barrier (kcal/mol) | reaction energy (kcal/mol) |
|---|---|---|
| CC1(C)COC2(Cl)[C-](CN)[NH+]2S1 | 22.0 ± 0.9 | -29.7 ± 0.8 |

---

Reactions of CC1(C)CNC1F

| product | barrier (kcal/mol) | reaction energy (kcal/mol) |
|---|---|---|
| CC1(C)C=NC1.F | 44.9 ± 0.5 | 16.4 ± 0.5 |
| C=C(C)C.N=CF | 66.1 ± 2.1 | 9.9 ± 0.5 |

---

Reactions of C[C@H]1[C@](O)(C(C)(C)O)[C@@]1(O)F

| product | barrier (kcal/mol) | reaction energy (kcal/mol) |
|---|---|---|
| CC(C)=C(O)C(C)C(=O)F.O | 37.3 ± 0.8 | -18.4 ± 0.8 |
| C[C@@H]1C(=O)[C@@]1(O)C(C)(C)O.F | 48.3 ± 0.8 | 20.2 ± 0.8 |
| C=C(C)[C@@]1(O)[C@H](C)[C@]1(O)F.O | 66.4 ± 0.8 | 17.9 ± 0.8 |
| CC1=C(F)C1(O)C(C)(C)O.O | 86.4 ± 0.8 | 38.1 ± 0.8 |

---

Reactions of C[C@H]1[C@H]2N[C@@]12C.O=C(O)C(=O)Cl

| product | barrier (kcal/mol) | reaction energy (kcal/mol) |
|---|---|---|
| CC1C2[NH+](C([O-])(Cl)C(=O)O)C12C | 1.0 ± 0.8 | -4.8 ± 0.8 |